Calculated start, saddle point and product (gas phase, no zero-point energy; machine-learned potential, ±3 kJ/mol)

CCC(=N)/C(CF)=C(\N)S → C=C(C(=N)CC)C(N)=S.F (loss of hydrogen fluoride)

21
reactant, positions in Å
C 0.744 -1.123 -1.878
C 0.281 -1.796 -0.586
C 0.486 -0.888 0.596
N 1.448 -1.141 1.404
C -0.411 0.289 0.698
C -1.879 0.077 0.594
F -2.362 0.372 -0.697
C 0.104 1.539 0.799
N 1.436 1.845 0.995
S -0.883 3.007 0.756
H 0.197 -0.198 -2.054
H 1.808 -0.892 -1.824
H 0.583 -1.779 -2.732
H 0.838 -2.712 -0.406
H -0.777 -2.050 -0.677
H 1.450 -0.463 2.169
H -2.147 -0.958 0.793
H -2.420 0.727 1.280
H 2.076 1.070 0.897
H 1.741 2.685 0.533
H -1.768 2.558 -0.139

21
transition state, 94 kJ/mol above the reactant
C 0.806 -0.979 -1.868
C 0.283 -1.746 -0.654
C 0.493 -0.946 0.601
N 1.478 -1.235 1.369
C -0.409 0.212 0.824
C -1.792 0.057 0.852
F -2.505 0.838 -0.670
C 0.104 1.525 0.794
N 1.409 1.788 0.925
S -0.944 2.849 0.441
H 0.305 -0.016 -1.964
H 1.878 -0.807 -1.773
H 0.630 -1.542 -2.782
H 0.801 -2.697 -0.544
H -0.782 -1.943 -0.787
H 1.469 -0.629 2.191
H -2.212 -0.929 0.718
H -2.385 0.743 1.437
H 2.064 1.031 1.035
H 1.754 2.687 0.640
H -1.903 1.913 -0.265

21
product, -40 kJ/mol relative to the reactant
C 0.684 -0.755 -1.820
C 0.444 -1.712 -0.654
C 0.504 -1.033 0.682
N 1.308 -1.454 1.583
C -0.393 0.150 0.881
C -1.666 -0.004 1.259
F -2.819 1.315 -1.378
C 0.193 1.500 0.667
N 1.524 1.562 0.757
S -0.709 2.852 0.328
H -0.074 0.029 -1.854
H 1.664 -0.284 -1.746
H 0.642 -1.295 -2.762
H 1.169 -2.523 -0.647
H -0.553 -2.149 -0.755
H 1.198 -0.908 2.439
H -2.080 -0.992 1.402
H -2.300 0.853 1.427
H 2.075 0.747 0.971
H 1.977 2.445 0.595
H -2.243 1.831 -0.852

Bond lengths, start to saddle to product (Å; atoms in order): C6–F7 1.41, 1.85, 3.17; S10–H21 1.34, 1.51, 2.19; F7–H21 2.33, 1.30, 0.94


CC#CCOCN → C=C=CC.NC=O

16
reactant, positions in Å
C -2.766 0.530 1.350
C -1.745 0.329 0.327
C -0.909 0.156 -0.526
C 0.128 -0.032 -1.549
O 1.038 -1.073 -1.260
C 1.666 -0.969 0.016
N 2.442 0.210 0.251
H -2.336 0.983 2.242
H -3.219 -0.418 1.633
H -3.552 1.185 0.981
H 0.657 0.915 -1.693
H -0.333 -0.299 -2.497
H 0.908 -1.037 0.797
H 2.310 -1.842 0.057
H 1.865 1.031 0.367
H 3.111 0.376 -0.486

16
transition state, 205 kJ/mol above the reactant
C -1.871 0.140 1.553
C -1.173 0.056 0.251
C -1.214 0.314 -0.990
C -0.348 0.175 -2.049
O 1.148 -0.644 -1.345
C 1.257 -0.672 -0.059
N 1.940 0.376 0.652
H -1.213 0.562 2.310
H -2.187 -0.846 1.891
H -2.749 0.774 1.459
H 0.131 1.064 -2.438
H -0.550 -0.587 -2.790
H 0.000 -0.501 0.389
H 1.411 -1.656 0.385
H 1.740 1.261 0.203
H 2.941 0.230 0.591

16
product, -61 kJ/mol relative to the reactant
C -1.633 -0.740 0.715
C -1.015 -0.610 -0.648
C -1.061 0.473 -1.381
C -1.119 1.564 -2.105
O 1.640 -1.769 1.105
C 2.220 -0.718 1.281
N 1.822 0.471 0.777
H -0.874 -1.047 1.434
H -2.406 -1.507 0.707
H -2.080 0.199 1.033
H -0.357 2.328 -2.031
H -1.929 1.726 -2.802
H -0.486 -1.475 -1.032
H 3.130 -0.643 1.894
H 1.030 0.501 0.155
H 2.380 1.293 0.911

Bond lengths, start to saddle to product (Å; atoms in order): C4–O5 1.41, 1.84, 5.39; C6–H13 1.09, 1.35, 3.64; C2–H13 3.02, 1.31, 1.08